Easiest reactions found, calculated (electronic energies, gas phase; reactants and products apart)

Reactions of NC/C(=N/N([SiH3])CO)C(=O)F
* NCC1=NN(CO)[SiH2]OC1F, barrier 38 ± 1 kcal/mol   energy change -35 ± 1 kcal/mol
* C=O.NCC(/N=N/[SiH3])C(=O)F, barrier 45 ± 1 kcal/mol   energy change 28 ± 1 kcal/mol
* C=O.NC/C(=N/N[SiH3])C(=O)F, barrier 51 ± 1 kcal/mol   energy change 10 ± 1 kcal/mol
* NCC1=C(F)O[SiH2]N(CO)N1, barrier 59 ± 1 kcal/mol   energy change -25 ± 1 kcal/mol
* F.NCC1=NN(CO)[SiH2]C1=O, barrier 60 ± 1 kcal/mol   energy change 2 ± 1 kcal/mol
* NCC([SiH3])(N/N=C/O)C(=O)F, barrier 64 ± 1 kcal/mol   energy change 3 ± 1 kcal/mol
* C=N.OCN([SiH3])N=C=C(O)F, barrier 65 ± 1 kcal/mol   energy change 64 ± 1 kcal/mol
* NCC1(C(=O)F)NN([SiH3])CO1, barrier 67 ± 1 kcal/mol   energy change -7 ± 1 kcal/mol
* N/C=C(/NN([SiH3])CO)C(=O)F, barrier 70 ± 1 kcal/mol   energy change -8 ± 1 kcal/mol

Reactions of N#CC1(F)C=N1.S=C1CN=CS1
* N=C([C@H]1N=CC(=S)S1)[C@]1(F)C=N1, barrier 34 ± 1 kcal/mol   energy change -16 ± 1 kcal/mol
* F[C@]1(/C=N/[C@@H]2N=CC(=S)S2)C=N1, barrier 38 ± 1 kcal/mol   energy change -9 ± 1 kcal/mol

Reactions of C=C(F)C(=C)BC
* C=C=C=C.CBF, barrier 37 ± 1 kcal/mol   energy change 6 ± 1 kcal/mol
* CBC1=C(F)CC1, barrier 40 ± 1 kcal/mol   energy change 5 ± 1 kcal/mol
* CB1C/C1=C(/C)F, barrier 72 ± 2 kcal/mol   energy change 13 ± 1 kcal/mol